Lowest calculated barriers found (gas phase, electronic energies; relative to separate molecules; ±0.8 kcal/mol)

Reactions of CC1=C(Cl)NO1.NC(=O)CCS
1. C[C@@]1(OC(=N)CCS)ON[C@H]1Cl; energy change -13.0 kcal/mol   barrier 37.7 kcal/mol
2. C[C@@]1(O/C(N)=C\CS)ON[C@H]1Cl; energy change -2.4 kcal/mol   barrier 44.1 kcal/mol